Computed reactions, easiest found (electronic energies, gas phase; reactants and products apart; machine-learned potential)

reactant: CC1CC(=S)C1.NOC/C=C\S
product: C[C@@H]1C[C@@H](S[C@H](C=S)CON)C1
barrier: 18.3 ± 0.8 kcal/mol
reaction energy: -18.9 ± 0.8 kcal/mol

reactant: CC1CC(=S)C1.NOC/C=C\S
product: C[C@@H]1C[C@](S)([C@H](C=S)CON)C1
barrier: 26.0 ± 0.8 kcal/mol
reaction energy: -21.5 ± 0.8 kcal/mol

reactant: CC(=O)OC(C[N+](=O)[O-])P(C)C
product: C=C(OC(C)=O)P(C)C.O=NO
barrier: 51.4 ± 0.8 kcal/mol
reaction energy: 18.1 ± 0.8 kcal/mol

reactant: CC(=O)OC(C[N+](=O)[O-])P(C)C
product: C=[N+]([O-])OC(C)=O.CP(C)C=O
barrier: 64.1 ± 0.8 kcal/mol
reaction energy: 38.5 ± 0.8 kcal/mol

reactant: CC(=O)OC(C[N+](=O)[O-])P(C)C
product: CC(=O)OC(/C=[N+](\[O-])O)P(C)C
barrier: 66.6 ± 0.8 kcal/mol
reaction energy: 13.2 ± 0.8 kcal/mol

reactant: C=C1C[C@H]2O[C@@H]1C(O)=C2CC
product: CC[C@@]12C(=O)[C@H]3O[C@@H]1C[C@]32C
barrier: 43.1 ± 0.5 kcal/mol
reaction energy: 14.3 ± 0.5 kcal/mol

reactant: C=C1C[C@H]2O[C@@H]1C(O)=C2CC
product: C=C1C=C(O)[C@]2(CC)O[C@@H]2C1
barrier: 49.8 ± 2.1 kcal/mol
reaction energy: -2.7 ± 0.4 kcal/mol

reactant: C=C1C[C@H]2O[C@@H]1C(O)=C2CC
product: C=C1COC(C(=C=O)CC)C1
barrier: 80.2 ± 0.4 kcal/mol
reaction energy: 1.5 ± 0.4 kcal/mol